Substituent effects on [R]COC(=O)OC with cyanomethanide (substitution at carbon), calculated (gas phase, no zero-point energy; relative to the pair in contact; products in contact; lowest routes found; ±3 kJ/mol)

R = hydroxymethyl: COC(=O)OCCO.[CH2-]C#N → CCC#N.O=C([O-])OCCO

barrier, reaction energy (kJ/mol)
tert-butyl: 60, -210
2-oxopropyl: 184, -217
hydroxymethyl: 42, -226
oxiranyl: 175, -223
hydroxy: 39, -240
bromo: 169, -239
chloro: 142, -263
H: 46, -218